Addition, calculated barrier and reaction energy (gas phase, no zero-point energy; relative to separate molecules; closed-shell steps only; from a machine-learned potential)

barrier, reaction energy in kcal/mol
C/C=C\C(C)C.C=P | C=CC(PC)C(C)C | 21.3 ± 0.6 | -28.1 ± 0.6
C=CC=C.CN | C=CC(C)NC | 53.0 ± 0.4 | -16.4 ± 0.4
C#CC/C=C/C=C.CO | C=C/C=C/C/C=C/OC | 50.0 ± 0.4 | -31.9 ± 0.4
C/C=C/C=O.C=P | C=CC(C=O)CP | 24.5 ± 0.5 | -18.6 ± 0.5
C=C(C)OC(F)(F)F.O=COO | C=C(CC(O)OO)OC(F)(F)F | 37.4 ± 0.8 | -2.1 ± 0.8
C=C/C=C\OC.F | COC/C=C\CF | 59.6 ± 0.6 | -3.0 ± 0.5
C=CC=C.CC(=O)O | C=CC(C)OC(C)=O | 35.9 ± 0.4 | -13.5 ± 0.3
C=C/C=C\[SiH3].c1cc[nH]c1 | C=C/C=C\[SiH2]C1C=CCN1 | 39.4 ± 0.7 | -0.3 ± 0.7
C=C/C=C/OC.CC(=O)O | C=CCC(OC)OC(=C)O | 47.5 ± 0.4 | 12.3 ± 0.4
C/C=C\c1ccccc1.S | CC(S)Cc1ccccc1 | 47.8 ± 0.7 | -20.2 ± 0.7
C/C=C/S.C=P | CPC(C)C=S | 8.8 ± 0.4 | -30.5 ± 0.4
C=C/C=C/C1CCC1.[SiH4] | C=CC([SiH3])CC1CCC1 | 56.0 ± 0.6 | -23.9 ± 0.6
C=C(C)C#CC.F | C=C(C)/C(F)=C\C | 49.1 ± 0.5 | -21.6 ± 0.5
C=C/C=C/P(C)C.c1cc[nH]c1 | C=C/C=C/P(C)CC1C=CCN1 | 72.1 ± 0.8 | 6.5 ± 0.8
C=C/C=C/C(=O)OC.F | COC(=O)/C=C/C(C)F | 49.2 ± 0.6 | -11.5 ± 0.6